Computed activation energies (electronic energies, gas phase; relative to separate molecules; closed-shell steps only; from a machine-learned potential)

Start: CC1=C(C)C1O.CCC(=O)C#N
  C#N.C=C1[C@H](O)[C@]1(C)C(=O)CC   barrier 59.3 ± 0.9 kcal/mol

---

Start: O=C/N=C1\CCC1=O
  O=C1CC=C1/N=C\O   barrier 32.6 ± 0.6 kcal/mol
  O=C1[C@H]2C[C@@]12/N=C\O   barrier 52.3 ± 0.6 kcal/mol
  O=C1C[C@H]2OC=N[C@@H]12   barrier 63.1 ± 0.6 kcal/mol
  O=C/N=C1\CC=C1O   barrier 81.3 ± 0.6 kcal/mol

---

Start: C=N[C@]1(Br)CC[C@@H]1S
  C/N=C(\Br)CCC=S   barrier 35.8 ± 0.6 kcal/mol
  Br.C=NC1=C(S)CC1   barrier 36.2 ± 0.6 kcal/mol
  Br.C=NC1=CCC1S   barrier 38.1 ± 0.6 kcal/mol
  Br[C@@]12CC[C@@H]1SCN2   barrier 38.7 ± 0.6 kcal/mol
  SC1CCCN=C1Br   barrier 65.6 ± 2.1 kcal/mol

---

Start: C=NC(C)(C)OC(=C)C
  CC(=O)CCN=C(C)C   barrier 24.8 ± 0.6 kcal/mol
  C=NC(=C)C.CC(C)=O   barrier 39.7 ± 0.7 kcal/mol
  C=C(C)O.C=NC(=C)C   barrier 49.1 ± 0.6 kcal/mol
  C=C=C.C=NC(C)(C)O   barrier 78.2 ± 0.6 kcal/mol

---

Start: CNC1(C)CO1
  C/N=C(\C)CO   barrier 28.0 ± 0.4 kcal/mol
  C/[NH+]=C(/C)C[O-]   barrier 31.3 ± 0.4 kcal/mol
  C=C(CO)NC   barrier 36.9 ± 0.4 kcal/mol
  C/N=C(\C)OC   barrier 59.5 ± 0.4 kcal/mol
  CC1(CO)CN1   barrier 72.3 ± 0.4 kcal/mol
  COCC(C)=N   barrier 92.3 ± 0.4 kcal/mol

---

Start: CCC(O)=C=C(CF)NC
  CCC(=O)/C=C(/CF)NC   barrier 40.3 ± 0.7 kcal/mol
  CC/C(O)=C\C(CF)=N\C   barrier 46.8 ± 0.7 kcal/mol
  CCC(=O)C#CNC.CF   barrier 79.3 ± 0.8 kcal/mol
  CC.CNC(=C=C=O)CF   barrier 89.2 ± 0.7 kcal/mol
  CC.CN/C(C#CO)=C\F   barrier 94.3 ± 0.7 kcal/mol